Isomers, calculated energies in kcal/mol (gas phase, electronic energies; best shapes found; machine-learned potential, ±0.7 kcal/mol)

CC(=O)Cc1cccc(COC(F)(F)F)c1 < C/C(O)=C\c1cccc(COC(F)(F)F)c1 < O=C1CC2=CCC=C(COC(F)(F)F)C2C1
0, 8, 18

---

CC1=CC(=N)CCC1(N)F < CCC(N)=C=C(C)C(=N)F < CC1=C=C(N)CCC1(N)F
0, 34, 42

---

CC1=NCCC(F)C1 < CC1=NCC(CF)C1 < C=C1CC(F)CCN1 < C=CC(F)CC(C)=N < C=N/C(C)=C\C(C)F
0, 2, 6, 18, 23

---

Cc1cccc(S(C)=O)c1 < [CH2-][S+](O)c1cccc(C)c1 < CC1=C[C-]2C=CC1O[S+]2C
0, 30, 77

---

N=C1CCONC1 < NOCCC1C=N1 < NOCCC1=CN1
0, 41, 71

---

CS(=O)(=O)Cc1cccc(C=[N+]=[N-])c1 < CS(=O)(=O)CC1=CC2=CN=NC2C=C1 < CS(=O)(O)=Cc1cccc(C=[N+]=[N-])c1
0, 21, 44

---

C/N=C1\CC(N)NC1=O < C=C(NC)C(=O)NC=N < C/N=C(/C)C(=O)NC=N < C=C(NC)/C(O)=N\C=N < C/[NH+]=C(C)\C([O-])=N\C=N
0, 6, 10, 22, 31

---

CCC1=CC=CC(=O)C1ON=O ≈ CCC1=CC(=O)C(ON=O)C=C1 < CCc1cccc(O[N+](=O)[O-])c1
0, 0, 9

---

Cc1cccc(C=[N+]=[N-])c1 < Cc1cccc(C2N=N2)c1 < CC1=CC2=CN=NC2C=C1
0, 10, 19

---

CC(CC(=O)Cl)N=C=O < CC(CC(=O)Cl)OC#N < C[C@@H]1C[C@](Cl)(OC#N)O1
0, 25, 47